[1,5] hydrogen shift, calculated (gas phase, electronic energies; closed-shell steps only; from a machine-learned potential, ±0.6 kcal/mol)

(barrier, reaction energy; kcal/mol)
CC1=C(CO)C(C)C=C1 → CC1=CC=C(C)C1CO: 31.1, 0.1
C/N=C(C)/C(=N\C)SC → C=N/C(SC)=C(/C)NC: 35.2, -0.9
C=C(F)/C(F)=C(/Cl)CCN → C/C(F)=C(F)\C(Cl)=C\CN: 41.2, 0.4
CCC1=CC=CCN1 → CCC1=NCCC=C1: 46.6, -2.6
CCC1=CC=CCN1 → C/C=C1/C=CCCN1: 73.3, -0.7
CC#CC#CC#CF → C=C=C=C=CC#CF: 83.2, 13.7